Calculated relative energies of isomers, kcal/mol (gas phase, no zero-point energy; best shapes found; ±0.5 kcal/mol)

CN(C=O)CCC#N < CC(C#N)N(C)C=O < CN(C=O)CC=C=N < CN1CC=C=NC1O
0.0, 2.7, 27.2, 65.3

ONC1=C[C@H]2CCO[C@H]2N1 < CCOc1ccc(NO)[nH]1 < CCOC1C=CC(NO)=N1 < CCOC1C=NC(NO)=C1
0.0, 1.2, 8.7, 19.5

CCCN(C)C=O < CN1CCCC1O < CNCCCC=O < CCC/N=C/OC < C[C@H]1CN(C)[C@@H]1O
0.0, 9.1, 17.1, 17.6, 24.3

C=CC(=S)COC < CC1SC12COC2 < C=CC1(S)COC1
0.0, 0.7, 6.5